Dissociation, calculated (gas phase, electronic energies; from a machine-learned potential)

barrier in eV
C=CC(C)(Cl)NC → C=C/C(C)=[NH+]/C.[Cl-]: 0.68 ± 0.02
CC1=CCCC[C@@H](C)[C@]1(N)Cl → CC1=CCCCC(C)C1=[NH2+].[Cl-]: 0.71 ± 0.03
C[C@@H](N)C#CC[C@@](N)(Br)CS → CC(N)C#CCC(=[NH2+])CS.[Br-]: 0.82 ± 0.03
NC=C=NC(F)(Cl)C=S → F/C(Cl)=C/[S-].N#CC=[NH2+]: 1.11 ± 0.09
CC(=C=NC#N)C(N)N → CC#C[N-]C#N.NC=[NH2+]: 1.22 ± 0.03